Loss of isocyanic acid: 6 computed examples (gas phase, electronic energies; products apart; closed-shell steps only; ±3 kJ/mol)

(barrier, reaction energy; kJ/mol)
NC(=O)CC(=O)C(O)OC(F)(F)F>>CC(=O)C(O)OC(F)(F)F.N=C=O  362  +60
CS(=O)C(O)C(=O)CC(N)=O>>C=C(O)C(O)S(C)=O.N=C=O  213  +112
NC(=O)CC(=O)C(O)c1ccc(N)cc1>>CC(=O)C(O)c1ccc(N)cc1.N=C=O  355  +66
NC(=O)C(O)C(=O)CC1CC1>>N=C=O.O=C(CO)CC1CC1  432  +88
CC(=O)C(O)C(N)=O>>C/C(O)=C\O.N=C=O  187  +148
NC(=O)CC(=O)CO>>CC(=O)CO.N=C=O  373  +65